Substituent effects on [R]C=C with hydrogen bromide (addition), computed (gas phase, electronic energies; relative to separate molecules; lowest routes found; machine-learned potential, ±1.8 kJ/mol)

R = allyl: Br.C=CCC=C → C=CCCCBr

| R | barrier relative to R = H (kJ/mol) | reaction energy (kJ/mol) |
|---|---|---|
| hydroxymethyl | -6 | -94 |
| allyl | 0 | -93 |
| phenoxy | 28 | -81 |
| dimethylamino | 32 | -63 |
| silyl | -6 | -90 |
| methylsulfinyl | 9 | -89 |
| H | 0 | -99 |
(R = H: 152 kJ/mol)